Calculated reactions, lowest barriers found (gas phase, electronic energies; relative to separate molecules; ±0.04 eV)

{
  "reactant": "CC(=O)NC1=CC(=O)OC1=O.N",
  "reactions_ev": [
    {
      "product": "CC(=O)NC1([NH3+])C=C([O-])OC1=O",
      "barrier": 1.14,
      "reaction_energy": 1.07,
      "type": "addition"
    },
    {
      "product": "CC(=O)NC1(N)CC(=O)OC1=O",
      "barrier": 2.26,
      "reaction_energy": -0.44,
      "type": "addition"
    }
  ]
}

{
  "reactant": "C=CC1=CC(=O)OC1=O.N",
  "reactions_ev": [
    {
      "product": "C=C/C(=C/C(=O)O)C(N)=O",
      "barrier": 1.21,
      "reaction_energy": -0.44
    },
    {
      "product": "C=CC1=CC(=O)OC1(N)O",
      "barrier": 1.52,
      "reaction_energy": -0.15,
      "type": "addition"
    },
    {
      "product": "C=CC1=CC(N)(O)OC1=O",
      "barrier": 1.59,
      "reaction_energy": -0.12,
      "type": "addition"
    },
    {
      "product": "C=C[C@H]1C(=O)OC(=O)[C@@H]1N",
      "barrier": 1.89,
      "reaction_energy": -0.33,
      "type": "addition"
    },
    {
      "product": "C=CC1(N)CC(=O)OC1=O",
      "barrier": 1.94,
      "reaction_energy": -0.37,
      "type": "addition"
    },
    {
      "product": "C/C=C1\\C(=O)OC(=O)C1N",
      "barrier": 2.42,
      "reaction_energy": -0.55,
      "type": "addition"
    }
  ]
}

{
  "reactant": "Nc1ccccc1.O=C1C=C(Cl)C(=O)O1",
  "reactions_ev": [
    {
      "product": "N[C@@]12C=C[C@@H](C=C1)[C@]1(Cl)C(=O)OC(=O)[C@H]21",
      "barrier": 0.95,
      "reaction_energy": 0.02,
      "type": "[4+2] cycloaddition"
    },
    {
      "product": "N=C1C=CC=C[C@H]1[C@@H]1C(=O)OC(=O)[C@H]1Cl",
      "barrier": 1.37,
      "reaction_energy": 0.09,
      "type": "addition"
    },
    {
      "product": "Nc1ccc(C2C(=O)OC(O)=C2Cl)cc1",
      "barrier": 3.5,
      "reaction_energy": -0.17,
      "type": "addition"
    }
  ]
}

{
  "reactant": "CSC1=CC(=O)OC1=O.Nc1ccccc1",
  "reactions_ev": [
    {
      "product": "CS[C@]12C(=O)OC(=O)[C@H]1[C@H]1C=C[C@@H]2C=C1N",
      "barrier": 1.21,
      "reaction_energy": 0.0,
      "type": "[4+2] cycloaddition"
    },
    {
      "product": "CS[C@H]1C(=O)OC(=O)[C@@H]1[C@H]1C=CC=CC1=N",
      "barrier": 1.8,
      "reaction_energy": 0.24,
      "type": "addition"
    }
  ]
}

{
  "reactant": "Nc1ccccc1.O=C1C=CC(=O)O1",
  "reactions_ev": [
    {
      "product": "N[C@@]12C=C[C@@H](C=C1)[C@H]1C(=O)OC(=O)[C@H]12",
      "barrier": 0.91,
      "reaction_energy": 0.02,
      "type": "[4+2] cycloaddition"
    },
    {
      "product": "N=C1C=CC=C[C@H]1[C@H]1CC(=O)OC1=O",
      "barrier": 1.72,
      "reaction_energy": 0.03,
      "type": "addition"
    },
    {
      "product": "NC1=C[C@H]2C=C[C@@H]1O[C@]21C=CC(=O)O1",
      "barrier": 2.06,
      "reaction_energy": 1.26,
      "type": "[4+2] cycloaddition"
    },
    {
      "product": "N[C@@H]1C=C[C@@H](C2=CC(=O)OC2=O)C=C1",
      "barrier": 2.4,
      "reaction_energy": 0.52,
      "type": "addition"
    }
  ]
}

{
  "reactant": "Nc1ccccc1.O=C1C=C([SiH3])C(=O)O1",
  "reactions_ev": [
    {
      "product": "N[C@@]12C=C[C@@H](C=C1)[C@]1([SiH3])C(=O)OC(=O)[C@H]21",
      "barrier": 0.92,
      "reaction_energy": 0.15,
      "type": "[4+2] cycloaddition"
    },
    {
      "product": "N=C1C=CC=C[C@H]1[C@@H]1C(=O)OC(=O)[C@H]1[SiH3]",
      "barrier": 1.23,
      "reaction_energy": 0.18,
      "type": "addition"
    },
    {
      "product": "O=C1OC(O)(Nc2ccccc2)C=C1[SiH3]",
      "barrier": 1.54,
      "reaction_energy": -0.19,
      "type": "addition"
    },
    {
      "product": "N[C@@H]1C=C[C@@H]([SiH2]C2=CC(=O)OC2=O)C=C1",
      "barrier": 1.93,
      "reaction_energy": 0.3,
      "type": "addition"
    }
  ]
}

{
  "reactant": "C=C(C)C1=CC(=O)OC1=O.Nc1ccccc1",
  "reactions_ev": [
    {
      "product": "CC1=C2C(=O)OC(=O)[C@H]2[C@H]2C(N)=CC=C[C@H]2C1",
      "barrier": 1.4,
      "reaction_energy": -0.46,
      "type": "[4+2] cycloaddition"
    }
  ]
}

{
  "reactant": "N#CC1=CC(=O)OC1=O.Nc1ccccc1",
  "reactions_ev": [
    {
      "product": "N#C[C@]1([C@H]2C=CC=CC2=N)CC(=O)OC1=O",
      "barrier": 1.55,
      "reaction_energy": 0.09,
      "type": "addition"
    },
    {
      "product": "N[C@]12C=CC=C[C@H]1N=C=C1C(=O)OC(=O)[C@H]12",
      "barrier": 2.4,
      "reaction_energy": 2.02,
      "type": "[4+2] cycloaddition"
    },
    {
      "product": "N#CC1=C(O)OC(=O)C1c1ccc(N)cc1",
      "barrier": 3.02,
      "reaction_energy": -0.53,
      "type": "addition"
    }
  ]
}

{
  "reactant": "B.O=C1C=C(C(=O)O)C(=O)O1",
  "reactions_ev": [
    {
      "product": "BOC(=O)/C=C(\\C=O)C(=O)O",
      "barrier": 0.57,
      "reaction_energy": -1.49
    },
    {
      "product": "BOC1=C(C(=O)O)CC(=O)O1",
      "barrier": 1.98,
      "reaction_energy": -2.06,
      "type": "addition"
    }
  ]
}

{
  "reactant": "B.O=C1C=C(C(F)(F)F)C(=O)O1",
  "reactions_ev": [
    {
      "product": "BOC1OC(=O)C=C1C(F)(F)F",
      "barrier": 0.13,
      "reaction_energy": -2.09,
      "type": "addition"
    },
    {
      "product": "BOC(=O)/C(=C\\C=O)C(F)(F)F",
      "barrier": 0.53,
      "reaction_energy": -1.42
    },
    {
      "product": "BOC1=CC(C(F)(F)F)C(=O)O1",
      "barrier": 2.1,
      "reaction_energy": -1.97,
      "type": "addition"
    }
  ]
}

{
  "reactant": "B.C=C(C)C1=CC(=O)OC1=O",
  "reactions_ev": [
    {
      "product": "BOC(=O)/C(=C\\C=O)C(=C)C",
      "barrier": 0.65,
      "reaction_energy": -1.31
    }
  ]
}

{
  "reactant": "B.O=C1C=C(F)C(=O)O1",
  "reactions_ev": [
    {
      "product": "B[C@H]1C(=O)OC(=O)[C@@H]1F",
      "barrier": -0.13,
      "reaction_energy": -1.38,
      "type": "addition"
    }
  ]
}